Calculated start, saddle point and product (gas phase, no zero-point energy; ±3 kJ/mol)

N#CCCC(N)(C#N)CO → C=O.N#CCCC(N)=C=N (loss of formaldehyde)

Reactant (Å):
C 0.5 0.1 0.7
N 1.7 -0.5 1.3
C -0.6 0.3 1.6
N -1.5 0.5 2.3
C 0.1 -0.9 -0.5
C 0.9 1.5 0.1
O -0.1 2.2 -0.4
C -1.2 -0.5 -1.2
C -1.5 -1.5 -2.2
N -1.8 -2.3 -3.0
H 2.0 0.0 2.1
H 1.5 -1.4 1.6
H 0.9 -0.9 -1.2
H -0.1 -1.9 -0.0
H 1.6 1.3 -0.7
H 1.5 2.0 0.9
H -0.7 2.5 0.4
H -2.0 -0.4 -0.5
H -1.1 0.5 -1.7

Transition state (Å), 223 kJ/mol above it:
C 0.4 -0.1 0.8
N 1.7 -0.3 1.4
C -0.6 0.5 1.4
N -1.4 1.4 1.6
C 0.2 -1.1 -0.3
C 0.8 1.8 -0.2
O -0.1 2.7 0.0
C -1.1 -0.8 -1.1
C -1.3 -1.7 -2.2
N -1.4 -2.5 -3.1
H 1.8 0.3 2.2
H 1.8 -1.3 1.7
H 1.0 -1.0 -1.1
H 0.2 -2.1 0.0
H 0.8 1.3 -1.1
H 1.7 1.9 0.4
H -1.0 2.2 1.0
H -2.0 -1.0 -0.4
H -1.2 0.2 -1.4

Product (Å), at 179 kJ/mol:
C 0.4 -0.3 0.9
N 1.6 -0.4 1.5
C -0.5 0.6 1.3
N -1.4 1.4 1.6
C 0.1 -1.2 -0.3
C 1.0 2.3 -0.5
O 0.1 3.1 -0.3
C -1.2 -1.0 -1.0
C -1.4 -1.9 -2.1
N -1.5 -2.6 -3.0
H 1.7 0.2 2.3
H 1.8 -1.4 1.8
H 1.0 -1.1 -1.0
H 0.2 -2.3 0.0
H 1.0 1.6 -1.4
H 1.8 2.2 0.2
H -1.3 2.3 1.2
H -2.0 -1.1 -0.3
H -1.2 0.1 -1.3

Changing bonds at start, saddle and product (Å; atoms numbered as listed): C1-C6 1.54, 2.19, 3.03; O7-H17 0.96, 1.37, 2.19; N4-H17 2.95, 1.16, 1.03